Isomers, calculated energies in kJ/mol (gas phase, no zero-point energy; best shapes found; ±2 kJ/mol)

C#CCC(CBr)C(=O)[O-] < O=C1OC=[C-]CC1CBr < [CH-]=C=CC(CBr)C(=O)O
0, 110, 118

---

CC1CC(=S)CCO1 < C=C1CC(C)OCS1 < C=C(/C=C/C)SCO < C=CCC(=C)SCO < C=COCSC(=C)C < C=C=CC(C)OCS ≈ C#CCC(C)OCS
0, 23, 71, 92, 115, 164, 164